Reactions found by calculation (electronic energies, gas phase; products apart; closed-shell steps only)

reactant: C[C:1](OCCO)([Cl:2])[NH:3]F
product: C/[C:1](OCCO)=[N:3]/F.[ClH:2]
bonds: broken C1-Cl2, N3-H4; formed Cl2-H4
reaction energy: +6.0 ± 0.6 kcal/mol
barrier: 23.6 ± 0.6 kcal/mol

reactant: C[C:1](OCCO)([Cl:2])[NH:3]F
product: C/[C:1](OCCO)=[N:3]\F.[ClH:2]
bonds: broken C1-Cl2, N3-H4; formed Cl2-H4
reaction energy: +4.3 ± 0.6 kcal/mol
barrier: 29.0 ± 0.6 kcal/mol

reactant: C[C:1](OCCO)([Cl:2])[NH:3][F:4]
product: C[C:1](OCCO)([NH:3][Cl:2])[F:4]
bonds: broken C1-Cl2, N3-F4; formed C1-F4, Cl2-N3
reaction energy: -25.8 ± 0.6 kcal/mol
barrier: 36.5 ± 0.7 kcal/mol

reactant: C[C:1](Cl)([NH:2]F)[O:3]CCO
product: C/[C:1](Cl)=[N:2]/F.OCC[OH:3]
bonds: broken C1-O3, N2-H4; formed O3-H4
reaction energy: +9.5 ± 0.6 kcal/mol
barrier: 57.4 ± 0.6 kcal/mol

reactant: C[C:1](Cl)([NH:2]F)[O:3]CCO
product: C/[C:1](Cl)=[N:2]\F.OCC[OH:3]
bonds: broken C1-O3, N2-H4; formed O3-H4
reaction energy: +11.7 ± 0.6 kcal/mol
barrier: 57.5 ± 0.6 kcal/mol

reactant: CC(Cl)(OC[CH2:3]O)[NH:1][F:2]
product: C[C@]1(Cl)OC[C@H:3](O)[NH:1]1.[FH:2]
bonds: broken N1-F2, C3-H4; formed N1-C3, F2-H4
reaction energy: -54.5 ± 0.7 kcal/mol
barrier: 61.8 ± 2.1 kcal/mol

reactant: COP(OC)([CH2:1]P(C)C)=[O:2]
product: COP(OC)(=[CH:1]P(C)C)[OH:2]
bonds: broken C1-H3; formed O2-H3
reaction energy: +31.0 ± 0.7 kcal/mol
barrier: 60.2 ± 0.7 kcal/mol

reactant: CO[P:1](CP(C)[CH3:3])(OC)=[O:2]
product: CO[P:1]1(OC)([OH:2])CP(C)[CH2:3]1
bonds: broken C3-H4; formed P1-C3, O2-H4
reaction energy: +43.7 ± 0.7 kcal/mol
barrier: 63.3 ± 0.7 kcal/mol

reactant: CO[P:1](CP(C)C)(O[CH3:3])=[O:2]
product: CO[P:1]1(CP(C)C)([OH:2])O[CH2:3]1
bonds: broken C3-H4; formed P1-C3, O2-H4
reaction energy: +47.8 ± 0.7 kcal/mol
barrier: 69.4 ± 0.7 kcal/mol

reactant: CC/[CH:1]=N/[C:2]([OH:3])=[C:4]=O
product: CC[CH2:1]N=[C:2]=[O:3].[O+]#[C-:4]
bonds: broken C2-C4, O3-H5; formed C1-H5
reaction energy: -37.5 ± 0.6 kcal/mol
barrier: 46.0 ± 0.6 kcal/mol

reactant: CC/C=[N:1]/C(=C=O)[OH:2]
product: CC/C=[NH+:1]/C(=C=O)[O-:2]
bonds: broken O2-H3; formed N1-H3
reaction energy: +19.2 ± 2.1 kcal/mol
barrier: 47.4 ± 0.6 kcal/mol

reactant: C[CH2:1]/C=N/C(O)=[C:2]=O
product: C/[CH:1]=C/N=C(/O)[CH:2]=O
bonds: broken C1-H3; formed C2-H3
reaction energy: -16.7 ± 0.6 kcal/mol
barrier: 56.3 ± 2.1 kcal/mol

reactant: O=[C:3]=C(O)/N=[CH:2]/C[CH3:1]
product: O=[CH:3]/C(O)=N\[CH:2]1C[CH2:1]1
bonds: broken C1-H4; formed C1-C2, C3-H4
reaction energy: -6.1 ± 0.6 kcal/mol
barrier: 59.8 ± 0.6 kcal/mol

reactant: C[SiH2][CH2:1][C@H:2]([C@H](C)CN)[Cl:3]
product: C[SiH2]/[CH:1]=[CH:2]/C(C)CN.[ClH:3]
bonds: broken C1-H4, C2-Cl3; formed Cl3-H4
reaction energy: +17.9 ± 0.6 kcal/mol
barrier: 51.6 ± 0.6 kcal/mol

reactant: C[SiH2]C[C@@H](Cl)[C@H:1](C)[CH2:2][NH2:3]
product: C[SiH2]CC(Cl)[CH2:1]C.[CH2:2]=[NH:3]
bonds: broken C1-C2, N3-H4; formed C1-H4
reaction energy: +21.1 ± 0.6 kcal/mol
barrier: 105.4 ± 0.7 kcal/mol